Calculated reactions, lowest barriers found (electronic energies, gas phase; relative to separate molecules)

reaction, barrier, reaction energy (kcal/mol)
C=[N+](C)[O-].COC(=O)/C=C/Br -> COC(=O)[C@@H]1CN(C)O[C@H]1Br | 11 ± 1 | -33 ± 1
C=[N+](C)[O-].COC(=O)/C=C/Br -> COC1(/C=C/Br)OCN(C)O1 | 46 ± 2 | -3 ± 1